Lowest calculated barriers found (gas phase, electronic energies; relative to separate molecules; products apart, ions in contact; from a machine-learned potential, ±0.8 kcal/mol)

# C/C(O)=C\N=O.CC(=O)SS
- C=C(OC(C)(O)CN=O)SS: Ea = 41.6 kcal/mol, ΔE = 10.2 kcal/mol
- C=C(O)[C@H](N=O)O[C@H](C)SS: Ea = 59.9 kcal/mol, ΔE = 11.8 kcal/mol

# COC[NH+]1CC1[SiH3]
- C[O+]1CNCC1[SiH3]: Ea = 35.2 kcal/mol, ΔE = 5.5 kcal/mol
- C[OH+]CN1CC1[SiH3]: Ea = 37.2 kcal/mol, ΔE = 28.5 kcal/mol
- COC/[NH+]=C\C[SiH3]: Ea = 47.0 kcal/mol, ΔE = -20.5 kcal/mol
- COC/[NH+]=C/C[SiH3]: Ea = 49.2 kcal/mol, ΔE = -22.1 kcal/mol
- C=O.C=[NH+]CC[SiH3]: Ea = 50.5 kcal/mol, ΔE = -8.8 kcal/mol
- C[NH+](C=O)CC[SiH3]: Ea = 105.5 kcal/mol, ΔE = -20.5 kcal/mol

# ClC1C=CC=C1.ON[C]C1=CC1
- ON[C][C@]12C[C@H]1[C@@H]1C=C[C@H]2[C@H]1Cl: Ea = 9.0 kcal/mol, ΔE = -50.1 kcal/mol
- ON[C@]1(C2=CC2)[C@H]2[C@@H](Cl)C=C[C@H]21: Ea = 12.3 kcal/mol, ΔE = -39.7 kcal/mol

# C/C(CO)=N\C1=C=COCO1
- C=C(CO)/N=C1\C=COCO1: Ea = 10.7 kcal/mol, ΔE = -44.2 kcal/mol
- C#CC(=O)/N=C(\C)CO.C=O: Ea = 22.6 kcal/mol, ΔE = -9.2 kcal/mol
- OCC1CC2=COCOC2=N1: Ea = 59.1 kcal/mol, ΔE = -60.8 kcal/mol